Easiest reactions found, calculated (electronic energies, gas phase; relative to separate molecules; closed-shell steps only)

Reactions of C#CC(N)(O)O.N=C1CCC1N
- NC1=C(N/C=C/C(N)(O)O)CC1: Ea = 37.2 ± 0.9 kcal/mol, ΔE -38.1 ± 0.8 kcal/mol
- NC1CC=C1N/C=C/C(N)(O)O: Ea = 38.5 ± 0.8 kcal/mol, ΔE -37.2 ± 0.9 kcal/mol
- N=C1CCC1N/C=C\C(N)(O)O: Ea = 76.6 ± 2.2 kcal/mol, ΔE -39.7 ± 0.8 kcal/mol

* * *

Reactions of CC1CC(=O)SCS1
- CC(CC=O)SC=S: Ea = 66.0 ± 0.6 kcal/mol, ΔE +19.4 ± 0.6 kcal/mol
- C=CSCSC(=C)O: Ea = 66.1 ± 0.6 kcal/mol, ΔE +35.7 ± 0.6 kcal/mol
- C/C=C/C(=O)SCS: Ea = 66.3 ± 0.6 kcal/mol, ΔE +13.0 ± 0.6 kcal/mol
- CC1C=C(O)SCS1: Ea = 66.4 ± 0.6 kcal/mol, ΔE +15.3 ± 0.6 kcal/mol
- CC(C=C=O)SCS: Ea = 66.8 ± 0.6 kcal/mol, ΔE +27.1 ± 0.6 kcal/mol
- CCCC(=O)SC=S: Ea = 76.3 ± 2.1 kcal/mol, ΔE +11.3 ± 0.6 kcal/mol
- O=C1CCCSCS1: Ea = 95.3 ± 0.6 kcal/mol, ΔE +2.4 ± 0.6 kcal/mol

* * *

Reactions of C#CC1C(=O)C2=C(CC2)N1C
- C#CC1C(=O)C(=C)C(=C)N1C: Ea = 34.1 ± 0.8 kcal/mol, ΔE -17.1 ± 0.8 kcal/mol
- C#CC1O/C1=C1\CC\C1=N/C: Ea = 50.3 ± 0.8 kcal/mol, ΔE +31.6 ± 0.8 kcal/mol
- CN1C2=C(OC=C2)C2=C1CC2: Ea = 61.0 ± 0.8 kcal/mol, ΔE -23.0 ± 0.8 kcal/mol

* * *

Reactions of C/C=C(NC)/C(C)=C/C
- CNC1=C(C)[C@@H](C)[C@@H]1C: Ea = 37.2 ± 0.6 kcal/mol, ΔE +2.7 ± 0.6 kcal/mol
- C=[NH+][C-](CC)/C(C)=C/C: Ea = 52.5 ± 0.7 kcal/mol, ΔE +24.1 ± 0.6 kcal/mol
- CN=C1[C@@H](C)C(C)[C@@H]1C: Ea = 79.5 ± 0.6 kcal/mol, ΔE -1.4 ± 0.6 kcal/mol

* * *

Reactions of CC(C)C(=O)S.CO/C=C/S
- COC(CS)OC(=S)C(C)C: Ea = 17.3 ± 0.8 kcal/mol, ΔE -17.7 ± 0.8 kcal/mol
- COCC(S)OC(=S)C(C)C: Ea = 34.5 ± 0.8 kcal/mol, ΔE -9.3 ± 0.8 kcal/mol
- COC(C(=O)C(C)C)C(S)S: Ea = 48.4 ± 0.8 kcal/mol, ΔE -14.2 ± 0.8 kcal/mol

* * *

Reactions of C=C(C=O)NP.COCC(O)S
- COC[C@@H](O)S[C@@](C)(C=O)NP: Ea = 36.2 ± 0.9 kcal/mol, ΔE -17.1 ± 0.8 kcal/mol
- C=C(NP)[C@@H](O)O[C@@H](S)COC: Ea = 41.5 ± 0.8 kcal/mol, ΔE -4.2 ± 0.8 kcal/mol